Easiest reactions found, calculated (electronic energies, gas phase; products apart, ions in contact; closed-shell steps only; machine-learned potential)

Reactions of C[C@@]1(F)N=COC[C@]1(N)Cl
* CC1(F)N=COCC1=N.Cl, ΔE = +17.4 ± 0.7 kcal/mol, barrier 30.2 ± 0.7 kcal/mol  (loss of hydrogen chloride)
* C/C(F)=N\C=O.C=C(N)Cl, ΔE = +27.8 ± 0.7 kcal/mol, barrier 57.4 ± 0.7 kcal/mol  (retro-[4+2] cycloaddition)
* C[C@@]1(F)N=CN[C@]1(Cl)CO, ΔE = -1.2 ± 0.7 kcal/mol, barrier 61.3 ± 0.7 kcal/mol
* C=C1N=COCC1(N)Cl.F, ΔE = +15.9 ± 0.7 kcal/mol, barrier 62.1 ± 0.7 kcal/mol  (loss of hydrogen fluoride)
* C/C(F)=N/C=O.C=C(N)Cl, ΔE = +25.2 ± 0.7 kcal/mol, barrier 63.4 ± 0.7 kcal/mol  (retro-[4+2] cycloaddition)
* C[C@]1(N)COC=N[C@@]1(F)Cl, ΔE = +1.9 ± 0.7 kcal/mol, barrier 69.3 ± 0.7 kcal/mol
* C[C@@]1(F)N[C@H]2N[C@]1(Cl)CO2, ΔE = +7.4 ± 0.7 kcal/mol, barrier 69.5 ± 0.7 kcal/mol
* C[C@]1(N)N=COC[C@@]1(F)Cl, ΔE = +3.5 ± 0.7 kcal/mol, barrier 73.9 ± 0.7 kcal/mol

Reactions of C#CC(C=C)(N=O)C(=C)O[SiH3]
* C#C.C=C=C(N=O)C(=C)O[SiH3], ΔE = +33.9 ± 0.8 kcal/mol, barrier 67.0 ± 0.8 kcal/mol  (loss of acetylene)

Reactions of CCC(C)(S)C#CO
* CCC(C)=C=C=O.S, ΔE = -1.4 ± 0.6 kcal/mol, barrier 42.9 ± 0.6 kcal/mol  (loss of hydrogen sulfide)
* CC[C@@]1(C)S[C@H]1[C]O, ΔE = +10.5 ± 0.6 kcal/mol, barrier 49.2 ± 0.6 kcal/mol
* C=C.CC(S)=C=CO, ΔE = +16.4 ± 0.6 kcal/mol, barrier 56.1 ± 0.6 kcal/mol  (loss of ethylene)
* CC12CCC(O)[C-]1[SH+]2, ΔE = +16.9 ± 0.6 kcal/mol, barrier 61.5 ± 2.1 kcal/mol
* CCC(C)(S)C=C=O, ΔE = -30.7 ± 0.6 kcal/mol, barrier 61.9 ± 0.6 kcal/mol

Reactions of C=CC/C=C/C([O-])(OC)OC
* COC(=O)[O-].[CH-]=CCC=C.[CH3+], ΔE = +62.4 ± 2.1 kcal/mol, barrier 81.4 ± 2.1 kcal/mol